Calculated reactions (electronic energies, gas phase; relative to separate molecules)

reaction, barrier (kcal/mol)
C[C@]1(O[C@](C)(N)F)O[Si@@H]1F >> CC(=O)[SiH](F)F.CC(N)=O  7.0 ± 0.7
C[C@]1(O[C@](C)(N)F)O[Si@@H]1F >> C=C(O[C@](C)(N)F)[Si@H](O)F  28.5 ± 0.7
C[C@]1(O[C@](C)(N)F)O[Si@@H]1F >> CC(=O)[Si@H](F)O[C@](C)(N)F  33.8 ± 0.7
C[C@]1(O[C@](C)(N)F)O[Si@@H]1F >> CC(=N)O[C@@]1(C)O[Si@@H]1F.F  37.0 ± 0.7
C=N/C(=C\CN)C(C)C >> C/N=C(\C=C\N)C(C)C  30.5 ± 0.6
C=N/C(=C\CN)C(C)C >> C/N=C(\C=C/N)C(C)C  33.4 ± 0.7
C=N/C(=C\CN)C(C)C >> CC(C)C1=NCNCC1  44.0 ± 0.6
C=N/C(=C\CN)C(C)C >> C=CC.CN=C=CCN  63.0 ± 0.6
C=N/C(=C\CN)C(C)C >> C=N[C@H](C(C)C)[C@@H]1CN1  84.5 ± 0.6
C#CCCCl.[CH2-][S+](C)C >> C#CC=C.C[S+](C)C.[Cl-]  18.4 ± 0.7
C[SiH2]C1(F)CO1 >> C[SiH2]F.[C]1CO1  31.6 ± 0.4
C[SiH2]C1(F)CO1 >> [CH2-]/[O+]=C(/F)[SiH2]C  50.2 ± 2.0
C[SiH2]C1(F)CO1 >> C[SiH2]C(F)C=O  58.7 ± 2.0
C[SiH2]C1(F)CO1 >> C/[SiH]=C(\F)CO  67.7 ± 0.5
C[SiH2]C1(F)CO1 >> C/[SiH]=C1/CO1.F  71.0 ± 0.4